[R]CS (loss of hydrogen): computed barriers for 12 substituents R (gas phase, no zero-point energy; products apart; closed-shell steps only; lowest routes found; machine-learned potential)

R = bromo: SCBr → S=CBr.[H][H]

R,barrier / kJ/mol,reaction energy / kJ/mol
dimethylamino,317 ± 2,67 ± 2
amino,324 ± 1,75 ± 1
hydroxy,326 ± 1,87 ± 1
tert-butyl,347 ± 2,144 ± 2
methyl,353 ± 1,143 ± 1
mercapto,356 ± 1,116 ± 1
methylthio,360 ± 1,104 ± 1
isopropenyl,361 ± 2,126 ± 1
fluoro,363 ± 1,127 ± 1
trifluoromethoxy,370 ± 2,129 ± 2
bromo,370 ± 1,141 ± 1
chloro,373 ± 1,137 ± 1